Isomers by computed energy, kcal/mol (gas phase, no zero-point energy; best shapes found; from a machine-learned potential, ±0.6 kcal/mol)

C=C=NCCCC(=O)S  0.0
C=C=NCCCC(O)=S  3.1
C=C=NCC/C=C(/O)S  19.2